[4+2] cycloaddition, calculated (gas phase, electronic energies; relative to separate molecules; ±0.8 kcal/mol)

(reaction energy, barrier; kcal/mol)
C#C/N=C(\C)F.CC1(Br)C=N1 | C[C@@]1(F)N=C=C[C@H]2N1[C@]2(C)Br | -25.4 | 16.4
C/C=N\C#CBr.CC1=C(N)CS1 | C[C@@H]1N=C=C(Br)[C@]2(N)CS[C@]12C | -29.8 | 18.7
C=NC(=C)CN.CC1CC1=S | C[C@@H]1C[C@]12CC(CN)=NCS2 | -55.2 | 18.9
C/C=N/C(F)=S.CNC(=S)N=O | CNC1=NOC(C)N(C(F)=S)S1 | -26.2 | 22.7
C=C(N)C1NO1.N#CC=C1C=C1 | N#C[C@@H]1C[C@](N)([C@H]2NO2)[C@@H]2C=C12 | -20.4 | 26.2
C/C=C/C=O.C=C=CCCl | CC1C=CO/C(=C/CCl)C1 | -40.6 | 27.2
C/C=C/C=O.C=C=CCCl | CC1C=COC/C1=C\CCl | -35.7 | 31.5
C/C=C/C=O.C=C=CCCl | C=C1OC=C[C@@H](C)[C@@H]1CCl | -41.7 | 31.7
C=C1NCC1=N.O=COC(=O)F | O=COC1(F)NC2=C(CO1)NC2 | -1.8 | 35.2
C=NC(=N)OC.CC(Cl)C(=S)S | COC1=NCS[C@@](S)([C@@H](C)Cl)N1 | -33.6 | 38.3